Calculated reactions, lowest barriers found (gas phase, electronic energies; relative to separate molecules; ±0.6 kcal/mol)

CC(=O)CN=C=S.CN
1. C[NH2+]/C([S-])=N\CC(C)=O; activation energy 13.0 kcal/mol   ΔE 6.3 kcal/mol